Isomers, calculated energies in kcal/mol (gas phase, electronic energies; best shapes found; from a machine-learned potential)

| isomer | energy |
|---|---|
| CCC(S)(CC)N=O | 0.0 |
| CCC1(CC)SN1O | 4.4 ± 0.6 |
| CCC([S-])(CC)[NH+]=O | 11.3 ± 0.6 |

| isomer | energy |
|---|---|
| O=C1[C@@H](O)[C@@H]2N=C[C@]12F | 0.0 |
| O=C=C(O)C1NC=C1F | 10.5 ± 0.6 |
| O[C@]12O[C@H]1[C@@H]1N=C[C@@]12F | 18.1 ± 0.6 |

| isomer | energy |
|---|---|
| C[C+](C)Cc1ccncc1 | 0.0 |
| CC(C)[CH+]c1ccncc1 | 4.0 ± 0.7 |
| C[CH+]CCc1ccncc1 | 13.2 ± 0.7 |
| C[C@@H]1C[C@H]2N=CC[C+]3[C@@H]1[C@H]32 | 42.6 ± 0.7 |

| isomer | energy |
|---|---|
| C=C1CCCCC(=O)S1 | 0.0 |
| O=C1CCCCC(=S)C1 | 0.3 ± 0.6 |
| CC(=S)CCCC=C=O | 22.1 ± 0.6 |
| C=C(S)CCCC=C=O | 27.3 ± 0.6 |
| C=C=CCCCC(=O)S | 28.6 ± 0.6 |
| C=C=CCCCC(O)=S | 30.9 ± 0.6 |
| C=CCC(=C)SC(=C)O | 35.9 ± 0.6 |

| isomer | energy |
|---|---|
| O=C[C@H]1CCS[C@H]1F | 0.0 |
| F[C@@H]1S[C@H]2C[C@@H]1CO2 | 4.7 ± 0.6 |
| OC[C@H]1C=CS[C@H]1F | 9.0 ± 0.6 |
| F[C@H](S)[C@@H]1C=COC1 | 17.3 ± 0.6 |

| isomer | energy |
|---|---|
| CCC1(C)CN=C(C)S1 | 0.0 |
| CC1=NCC(C)(S)CC1 | 5.2 ± 0.6 |
| CC/C(C)=C\NC(C)=S | 10.5 ± 0.6 |
| C=C1NCC(C)(CC)S1 | 12.3 ± 0.6 |
| C=C(CC)CNC(C)=S | 14.7 ± 0.6 |
| CCC(C)/C=N\C(C)=S | 19.7 ± 0.6 |
| C=C(CC)C/N=C(/C)S | 25.1 ± 0.6 |
| C=C=NCC(C)(S)CC | 36.1 ± 0.6 |

| isomer | energy |
|---|---|
| C=CC1=CN=C2SC=C2C1 | 0.0 |
| C=C=C1CN=C2SC=C2C1 | 17.7 ± 0.7 |
| C#C[C@@]12CN=C3SC[C@]31C2 | 30.2 ± 0.7 |
| C=C=C1CN=C=C(C=S)C1 | 43.1 ± 0.7 |

| isomer | energy |
|---|---|
| C=C1C(=C)C(C)=NC(=O)C1=S | 0.0 |
| CC1=NC(=O)C(=S)C2(C)C=C12 | 40.2 ± 0.8 |
| C=C1N=C(O)C(=S)C2(C)C=C12 | 42.0 ± 0.8 |
| CC1=C2[C@@H]3OC(=N1)C(=S)[C@]23C | 89.3 ± 2.1 |

| isomer | energy |
|---|---|
| C=C1C=CC1=S | 0.0 |
| C#C/C=C\C=S | 6.6 ± 0.4 |
| C=C=CC=C=S | 10.2 ± 0.4 |
| C=C=CC#CS | 24.4 ± 0.4 |
| C#CCSC#C | 31.9 ± 0.4 |
| C#CC1C=C1S | 42.2 ± 0.4 |

| isomer | energy |
|---|---|
| CPCSNC=O | 0.0 |
| CPC(C=O)SN | 9.1 ± 0.5 |
| CP[C@@H]1SN[C@H]1O | 21.2 ± 0.5 |